Calculated barriers for different R in [R]C=C=C with 1-methoxybutadiene ([4+2] cycloaddition) (gas phase, no zero-point energy; relative to separate molecules; lowest routes found; from a machine-learned potential, ±0.5 kcal/mol)

R = allyl: C=C/C=C/OC.C=C=CCC=C → C=CC[C@@H]1CC=C[C@@H](OC)C1=C

barrier, reaction energy (kcal/mol)
formyl: 17.2, -47.9
acetyl: 22.3, -48.7
H: 26.2, -53.4
allyl: 26.3, -51.8
hydroxymethyl: 26.6, -51.6